Easiest reactions found, calculated (gas phase, electronic energies; relative to separate molecules; ±3 kJ/mol)

Start: C#N.O/C=C\c1ccco1

| product | barrier (kJ/mol) | reaction energy (kJ/mol) |
|---|---|---|
| N=CC(C=O)c1ccco1 | 128 | -29 |
| O[C@H]1C=C2OC=C[C@@H]2C=N1 | 169 | 4 |
| O[C@H]1C=N[C@@H]2C=COC2=C1 | 173 | 17 |
| N#CC1C=CO/C1=C/CO | 231 | -1 |


Start: C#N.O/C=C\c1ccncc1

| product | barrier (kJ/mol) | reaction energy (kJ/mol) |
|---|---|---|
| N=CC(C=O)c1ccncc1 | 104 | -49 |
| O/C=C\C1=C[C@@H]2N=C[C@H]1C=N2 | 165 | 62 |
| C=NC(C=O)c1ccncc1 | 181 | -22 |
| N#CC1C=C(/C=C\O)CC=N1 | 210 | 28 |
| N=CO/C=C\c1ccncc1 | 219 | -41 |


Start: C#N.CC(=O)/C=C\O

| product | barrier (kJ/mol) | reaction energy (kJ/mol) |
|---|---|---|
| CC1=CC(O)C=NO1 | 224 | 117 |
| C=NC(C=O)C(C)=O | 234 | 24 |


Start: C#N.O/C=C/C(F)(F)F

| product | barrier (kJ/mol) | reaction energy (kJ/mol) |
|---|---|---|
| N=CC(C=O)C(F)(F)F | 101 | -52 |
| C=NC(C=O)C(F)(F)F | 190 | -18 |
| N=CO/C=C/C(F)(F)F | 227 | -37 |
| O[C@H]1N=C[C@@H]1C(F)(F)F | 276 | 0 |